Easiest reactions found, calculated (gas phase, electronic energies; relative to separate molecules)

product, barrier, reaction energy (kJ/mol)

From C=CC(=C)OC.N/C=C\CCl
COC1=CC[C@H](CCl)[C@H](N)C1	110 ± 3	-160 ± 3  ([4+2] cycloaddition)
COC1=CC[C@H](N)[C@H](CCl)C1	135 ± 3	-170 ± 3  ([4+2] cycloaddition)

* * *

From C=CC(=C)OC.C=CCCl
COC1=CCCC(CCl)C1	105 ± 3	-191 ± 3  ([4+2] cycloaddition)
C=C(OC)C(C)C/C=C\Cl	144 ± 3	-102 ± 3  (addition)
C=CC(C)(C/C=C\Cl)OC	157 ± 3	-80 ± 3  (addition)
C=C=C(CC(C)CCl)OC	184 ± 3	-45 ± 3  (addition)
C=C=C(CCCCCl)OC	185 ± 3	-36 ± 3  (addition)

* * *

From C=CC(=C)OC.F/C=C\CCl
COC1=CC[C@H](F)[C@H](CCl)C1	125 ± 3	-201 ± 3  ([4+2] cycloaddition)
C=C(OC)[C@H](C)[C@H](F)/C=C/Cl	148 ± 3	-105 ± 3  (addition)

* * *

From C=CCCl.C=CN(C)C
CC(C/C=C\Cl)N(C)C	145 ± 3	-86 ± 3  (addition)
CC(C/C=C/Cl)N(C)C	153 ± 3	-83 ± 3  (addition)
CN(C)CCC/C=C/Cl	155 ± 3	-82 ± 3  (addition)
CN(C)CCC/C=C\Cl	157 ± 3	-84 ± 3  (addition)
C=C(CCl)C(C)N(C)C	269 ± 3	-90 ± 3  (addition)
CN(C)[C@H]1CC[C@@H](Cl)C1	282 ± 3	-159 ± 3
C=CN(C)CC(C)CCl	352 ± 3	-111 ± 3  (addition)
C=CN(C)CCCCCl	360 ± 3	-107 ± 3  (addition)

* * *

From C=CN(C)C.ClC/C=C/c1cccs1
CN(C)[C@H]1C[C@H]2C=CSC2=C[C@H]1CCl	132 ± 4	-72 ± 4  ([4+2] cycloaddition)
C=CN(C)CC(CCl)Cc1cccs1	242 ± 9	-90 ± 4  (addition)

* * *

From C=CN(C)C.N#CC/C=C/CCl
C[C@H]([C@@H](/C=C\C#N)CCl)N(C)C	100 ± 4	-85 ± 4  (addition)
C[C@H]([C@@H](/C=C\Cl)CC#N)N(C)C	136 ± 4	-82 ± 4  (addition)
CN(C)CCC(/C=C/C#N)CCl	148 ± 4	-93 ± 4  (addition)
CN(C)CCN=C=C/C=C/CCl	211 ± 4	+26 ± 4  (addition)
C=CN(C)CC(CCl)CCC#N	375 ± 4	-104 ± 4  (addition)

* * *

From C=CN(C)C.FC/C=C\CCl
C[C@H]([C@@H](/C=C\Cl)CF)N(C)C	145 ± 3	-83 ± 3  (addition)
C[C@H]([C@H](/C=C/F)CCl)N(C)C	162 ± 4	-90 ± 3  (addition)

* * *

From C=CN(C)C.S/C=C/CCl
CC(S/C=C/CCl)N(C)C	62 ± 3	-86 ± 3  (addition)
CN(C)CCC(C=S)CCl	132 ± 3	-84 ± 3  (addition)
C[C@H]([C@H](S)/C=C/Cl)N(C)C	161 ± 3	-81 ± 3  (addition)
CN(C)CCS/C=C/CCl	250 ± 3	-76 ± 3  (addition)